Calculated start, saddle point and product (gas phase, no zero-point energy; ±3 kJ/mol)

O=NC12C=C1SCN2 → S=C=CC1=NOCN1

Start (Å)
O -1.325 -1.839 -1.107
N -1.499 -0.640 -1.149
C -0.349 0.149 -0.768
C -0.404 1.620 -1.012
C -0.628 1.268 0.221
S -0.242 0.898 1.832
C 0.655 -0.687 1.140
N 0.822 -0.537 -0.275
H -0.243 2.381 -1.752
H -0.017 -1.504 1.375
H 1.602 -0.787 1.660
H 1.653 -0.002 -0.487

Saddle point (Å), 21 kJ/mol above the start
O -1.269 -1.903 -0.911
N -1.394 -0.699 -1.173
C -0.260 0.073 -0.956
C -0.379 1.534 -0.944
C -0.554 1.626 0.369
S -0.358 1.011 1.843
C 0.700 -0.812 1.040
N 0.838 -0.426 -0.255
H -0.484 2.241 -1.748
H -0.104 -1.500 1.257
H 1.622 -0.947 1.587
H 1.670 0.119 -0.427

Product (Å), -242 kJ/mol from the start
O 0.312 -1.729 -1.293
N -0.542 -0.615 -1.471
C -0.321 0.177 -0.481
C -0.936 1.478 -0.379
C -0.790 2.237 0.693
S -0.618 3.134 1.945
C 0.704 -1.699 0.082
N 0.580 -0.313 0.490
H -1.528 1.836 -1.209
H 0.000 -2.307 0.655
H 1.716 -2.080 0.176
H 1.452 0.203 0.473

Changing bonds at start, saddle and product (Å; atoms numbered as listed): C3–C5 1.52, 2.06, 2.42; S6–C7 1.95, 2.26, 5.35; O1–C7 3.21, 2.98, 1.43